Loss of methanol: 6 computed examples (electronic energies, gas phase; products apart; closed-shell steps only; ±0.6 kcal/mol)

barrier, reaction energy in kcal/mol
COC(O)(CO)P1C=CC1>>CO.O=C(CO)P1C=CC1  43  8
CCC(N)(CF)OC>>CC/C(N)=C/F.CO  57  18
CON(C)CCCCl>>C/N=C\CCCl.CO  63  -13
COC(C)P(C=O)[SiH2]C>>C=CP(C=O)[SiH2]C.CO  69  18
COCCC(N)N>>C=CC(N)N.CO  72  18
CC1=NCCC1(C)CO>>CC1=C(C)N=CC1.CO  77  24